Calculated reactions (electronic energies, gas phase; relative to separate molecules; products apart, ions in contact; closed-shell steps only)

C[C:1](C/C=C/O)=[O:2].[SiH4:3] → C[CH:1](C/C=C/O)[O:2][SiH3:3] (addition): broken Si3–H4; formed C1–H4, O2–Si3; Ea = 1.54 ± 0.02 eV; reaction energy -1.66 ± 0.02 eV

CC(=O)C/C=C/[OH:1].[SiH4:2] → CC(=O)C/C=C/[O:1][SiH3:2].[H:3][H:4] (exchange): broken O1–H3, Si2–H4; formed O1–Si2, H3–H4; Ea = 1.83 ± 0.03 eV; reaction energy -0.63 ± 0.02 eV

C[C:3](C/[CH:1]=[CH:2]/O)=[O:4].[SiH4:5] → C[C@:3]1([OH:4])C[C@H:1]1[C@H:2](O)[SiH3:5] (two become one): broken Si5–H6; formed C1–C3, C2–Si5, O4–H6; Ea = 2.40 ± 0.02 eV; reaction energy -0.17 ± 0.02 eV


CC(C)(C)/C=C/[OH:1].[SiH4:2] → CC(C)(C)/C=C/[O:1][SiH3:2].[H:3][H:4] (exchange): broken O1–H3, Si2–H4; formed O1–Si2, H3–H4; Ea = 1.73 ± 0.03 eV; reaction energy -0.65 ± 0.02 eV

CC(C)(C)/[CH:1]=[CH:2]/O.[SiH4:3] → CC(C)(C)[CH:1]([CH2:2]O)[SiH3:3] (addition): broken Si3–H4; formed C1–Si3, C2–H4; Ea = 2.60 ± 0.02 eV; reaction energy -0.96 ± 0.02 eV

CC(C)(C)/[CH:1]=[CH:2]/O.[SiH4:3] → CC(C)(C)[CH2:1][CH:2](O)[SiH3:3] (addition): broken Si3–H4; formed C1–H4, C2–Si3; Ea = 2.69 ± 0.02 eV; reaction energy -0.93 ± 0.02 eV

CC(C)(/C=C/O)[CH3:1].[SiH4:2] → CC(C)(/C=C/O)[CH2:1][SiH3:2].[H:3][H:4] (exchange): broken C1–H3, Si2–H4; formed C1–Si2, H3–H4; Ea = 3.50 ± 0.02 eV; reaction energy +0.30 ± 0.02 eV


C=C[OH:1].C[N:3](C)[CH3:2] → C=C[O:1][CH3:2].C[NH:3]C (exchange): broken O1–H4, C2–N3; formed O1–C2, H4–N3; Ea = 3.12 ± 0.02 eV; reaction energy +0.25 ± 0.02 eV

C[N:4](C)[CH3:3].O[CH:2]=[CH2:1] → C[N:4](C)[CH:2](O)[CH2:1][CH3:3] (two become one): broken C3–N4; formed C1–C3, C2–N4; Ea = 3.27 ± 0.02 eV; reaction energy -1.19 ± 0.02 eV


C[N:2](C)[CH3:3].S/C=C/[OH:1] → C[NH:2]C.S/C=C/[O:1][CH3:3] (exchange): broken O1–H4, N2–C3; formed O1–C3, H4–N2; Ea = 3.07 ± 0.02 eV; reaction energy +0.33 ± 0.02 eV


C/[CH:1]=[CH:2]\O.C[N:3](C)[CH3:4] → C[CH:1]([CH:2](O)[N:3](C)C)[CH3:4] (two become one): broken N3–C4; formed C1–C4, C2–N3; Ea = 3.41 ± 0.02 eV; reaction energy -1.18 ± 0.02 eV


C[N:3](C)C.O/C=[CH:1]\[Br:2] → C[N+:3](C)(C)/[CH:1]=C\O.[Br-:2] (substitution at carbon): broken C1–Br2; formed C1–N3; Ea = 1.52 ± 0.02 eV; reaction energy -0.27 ± 0.02 eV

Br/C=C\[OH:1].C[N:2](C)[CH3:3] → Br/C=C\[O:1][CH3:3].C[NH:2]C (exchange): broken O1–H4, N2–C3; formed O1–C3, H4–N2; Ea = 3.03 ± 0.03 eV; reaction energy +0.47 ± 0.02 eV


CN(C)C.O/C=C/[CH2:1]C(O)=[O:2] → CN(C)C.O/C=C/[CH:1]=C(O)[OH:2] (hydrogen shift, carried by another molecule): broken C1–H3; formed O2–H3; Ea = 0.97 ± 0.03 eV; reaction energy +0.95 ± 0.03 eV


CN(C)[CH3:3].O/[CH:1]=C/C=[CH2:2] → CN(C)[CH2:3][CH2:2]/C=C\[CH2:1]O (addition): broken C3–H4; formed C1–H4, C2–C3; Ea = 2.52 ± 0.09 eV; reaction energy -0.64 ± 0.03 eV